Easiest reactions found, calculated (electronic energies, gas phase; reactants and products apart; closed-shell steps only)

# C#CCC(C)Cl.C=P

| product | reaction energy (kcal/mol) | barrier (kcal/mol) | kind |
|---|---|---|---|
| CPC=C=CC(C)Cl | -31.9 ± 0.6 | 15.5 ± 0.6 | addition |
| CC(Cl)C=C=CCP | -26.1 ± 0.6 | 19.8 ± 0.6 | addition |
| C=P/C=C\CC(C)Cl | -41.9 ± 0.6 | 55.1 ± 2.1 | addition |
| CPC#CCC(C)Cl | -35.1 ± 0.6 | 59.3 ± 0.6 | addition |

---

# CC(=O)OC(C)Cl.CCO

| product | reaction energy (kcal/mol) | barrier (kcal/mol) | kind |
|---|---|---|---|
| CCO[C@](C)(O)O[C@@H](C)Cl | -0.9 ± 0.7 | 40.5 ± 0.7 | addition |
| CC(O)Cl.CCOC(C)=O | -4.3 ± 0.7 | 40.5 ± 0.7 |  |
| C[C@H](Cl)O[C@](C)(O)CCO | -1.3 ± 0.7 | 82.4 ± 0.7 | addition |

---

# CC(Cl)C(F)F.[SiH4]

| product | reaction energy (kcal/mol) | barrier (kcal/mol) | kind |
|---|---|---|---|
| CCC(F)F.[SiH3]Cl | -37.1 ± 0.5 | 72.5 ± 0.5 |  |
| CC(Cl)CF.F[SiH3] | -42.7 ± 0.5 | 73.7 ± 0.5 |  |
| CC([SiH3])(Cl)C(F)F.[H][H] | 7.9 ± 0.5 | 78.7 ± 0.5 |  |

---

# N#Cc1ccc(CCCl)cc1

| product | reaction energy (kcal/mol) | barrier (kcal/mol) | kind |
|---|---|---|---|
| C=Cc1ccc(C#N)cc1.Cl | 16.6 ± 0.8 | 63.0 ± 0.8 | loss of hydrogen chloride |
| N#CC1=C[C@H]2[C@@H](C=C1)[C@@H]2CCl | 35.5 ± 0.8 | 82.1 ± 2.2 |  |

---

# CN(C)CCCl.O=CO

| product | reaction energy (kcal/mol) | barrier (kcal/mol) | kind |
|---|---|---|---|
| CN(C)C(O)OCCCl | 2.3 ± 0.6 | 66.8 ± 0.7 |  |
| CN(C)CC(Cl)C=O.O | 9.5 ± 0.6 | 80.3 ± 0.6 |  |

---

# CCC(CC)C(CCl)OC

| product | reaction energy (kcal/mol) | barrier (kcal/mol) | kind |
|---|---|---|---|
| C=C(OC)C(CC)CC.Cl | 11.1 ± 0.7 | 63.4 ± 0.7 | loss of hydrogen chloride |
| CCC(/C=C/Cl)CC.CO | 15.9 ± 0.7 | 69.5 ± 0.7 | loss of methanol |
| CCC(/C=C\Cl)CC.CO | 15.4 ± 0.7 | 72.0 ± 0.7 | loss of methanol |
| CCC(=COC)CC.CCl | 20.6 ± 0.7 | 103.6 ± 0.8 | loss of chloromethane |
| CC.CC/C=C(/CCl)OC | 19.3 ± 0.7 | 115.0 ± 0.7 | loss of ethane |
| C=C.CCCC(CCl)OC | 24.8 ± 0.7 | 116.0 ± 0.7 | loss of ethylene |

---

# N=C[SiH2]C1=CC(S)C1

| product | reaction energy (kcal/mol) | barrier (kcal/mol) | kind |
|---|---|---|---|
| C=C(/C=C/S)[SiH2]C=N | -9.7 ± 0.6 | 29.9 ± 0.6 | ring opening |
| N=C[SiH2][C@H]1C[C@@H]2S[C@H]12 | -1.4 ± 0.6 | 57.0 ± 0.6 |  |
| C/C(=C\C=S)[SiH2]C=N | -10.9 ± 0.6 | 66.9 ± 0.6 |  |
| C=C(CC=S)[SiH2]C=N | -4.8 ± 0.6 | 67.5 ± 2.1 |  |
| S[C@@H]1C[C@@]2(C1)N=C[SiH2]2 | 1.7 ± 0.6 | 83.2 ± 0.6 |  |

---

# O=CCOC#CON=C=S

| product | reaction energy (kcal/mol) | barrier (kcal/mol) | kind |
|---|---|---|---|
| O=C=C(N=C=S)OCC=O | -83.4 ± 0.7 | 3.1 ± 0.7 | [1,3] shift of a group |
| C=C=O.O=C=CON=C=S | -25.6 ± 0.7 | 45.2 ± 0.7 | loss of ketene |

---

# C=C(N)C1CN=C1F

| product | reaction energy (kcal/mol) | barrier (kcal/mol) | kind |
|---|---|---|---|
| C=N/C(F)=C/C(=C)N | -2.8 ± 0.6 | 34.5 ± 0.6 | ring opening |
| C=N/C(F)=C\C(=C)N | -4.2 ± 0.6 | 40.4 ± 0.6 | ring opening |
| C=C1N[C@]2(F)NC[C@H]12 | 12.9 ± 0.6 | 65.0 ± 0.7 |  |
| C=C=N.FC1=CCN1 | 44.1 ± 0.6 | 66.1 ± 0.6 |  |
| CC(=N)C1CN=C1F | -2.9 ± 0.6 | 66.1 ± 0.6 | [1,3] hydrogen shift |
| C=C=N.FC1=NCC1 | 30.2 ± 0.6 | 112.8 ± 0.6 |  |

---

# CO/N=C(\C)Cl.O=NC1OCS1

| product | reaction energy (kcal/mol) | barrier (kcal/mol) | kind |
|---|---|---|---|
| CONC(C)(Cl)O/N=C1\OCS1 | -32.8 ± 0.8 | 27.6 ± 0.9 | addition |

---

# O=CCC(Cl)C=O

| product | reaction energy (kcal/mol) | barrier (kcal/mol) | kind |
|---|---|---|---|
| O[C@H]1OC=C[C@H]1Cl | 0.2 ± 0.5 | 45.4 ± 0.5 |  |
| OC1CC(Cl)=CO1 | 2.8 ± 0.5 | 46.0 ± 0.6 |  |
| C=CC=O.O=CCl | 16.9 ± 0.5 | 57.1 ± 0.6 |  |
| O=C1CC(Cl)CO1 | -21.6 ± 0.5 | 58.6 ± 0.5 |  |
| Cl.O=C/C=C/C=O | 14.1 ± 0.5 | 61.4 ± 0.5 | loss of hydrogen chloride |
| O=C1OCCC1Cl | -19.3 ± 0.5 | 62.8 ± 0.5 |  |
| O=CC(Cl)/C=C/O | 8.6 ± 0.5 | 66.6 ± 0.5 | [1,3] hydrogen shift |
| O=CC/C(Cl)=C\O | 6.7 ± 0.5 | 72.2 ± 0.5 | [1,3] hydrogen shift |

---

# COC(O)NCN

| product | reaction energy (kcal/mol) | barrier (kcal/mol) | kind |
|---|---|---|---|
| CO.NCNC=O | -1.2 ± 0.5 | 37.2 ± 0.5 | loss of methanol |
| COC=O.NCN | 0.8 ± 0.5 | 38.4 ± 0.5 |  |
| CO/C=N\CN.O | 11.5 ± 0.5 | 51.1 ± 0.5 | loss of water |
| C=NC(O)OC.N | 16.2 ± 0.5 | 55.0 ± 0.5 | loss of ammonia |
| CO.NC/N=C/O | 12.8 ± 0.5 | 56.2 ± 0.5 | loss of methanol |
| C=N.COC(N)O | 17.9 ± 0.5 | 62.2 ± 0.5 |  |
| CO/C=N/CN.O | 9.0 ± 0.5 | 62.3 ± 0.5 | loss of water |